Calculated reactions (gas phase, no zero-point energy; relative to separate molecules; ±3 kJ/mol)

CN[C@H]1[C@H](C[SiH3])[C@H]1CC=O

| product | barrier (kJ/mol) |
|---|---|
| CN1[C@H]2[C@H](C[SiH3])[C@H]2C[C@H]1O | 128 |
| CN[C@@H]1[C@@H]2CCO[SiH2]C[C@H]21 | 215 |
| CN[C@@H]1[C@H](/C=C/O)[C@H]1C[SiH3] | 281 |
| CN/C(=C\C[SiH3])CCC=O | 313 |
| CNC(/C=C\C=O)CC[SiH3] | 317 |


CN/C=C/CS.O=C(Cl)C1=CC1

| product | barrier (kJ/mol) |
|---|---|
| C/N=C/[C@H](CS)[C@@H]1C/C1=C(/O)Cl | 5 |
| CNC(/C=C/S)C1(C(=O)Cl)CC1 | 52 |
| CNC(/C=C\S)C1(C(=O)Cl)CC1 | 66 |
| CN(/C=C/CS)C(O)(Cl)C1=CC1 | 138 |


C=C(O)N1CO1.O=CC(=O)CO

| product | barrier (kJ/mol) |
|---|---|
| O=C(CO)C(O)CC(=O)N1CO1 | 34 |


C=NN1NOC1=O

| product | barrier (kJ/mol) |
|---|---|
| C=NN=N.O=C=O | 86 |
| C=NN=C=O.N=O | 200 |
| C#N.OC1=NNO1 | 206 |
| C=N.N#N.O=C=O | 218 |